Easiest reactions found, calculated (gas phase, no zero-point energy; products apart; closed-shell steps only; from a machine-learned potential)

product, barrier, reaction energy (kcal/mol)

Reactions of CCC(=O)[SiH2]O
CC[SiH2]O.[C-]#[O+]	46.9 ± 0.4	-0.9 ± 0.4
CCC1(O)O[SiH2]1	48.6 ± 0.4	33.9 ± 0.4
CCC=O.[OH+]=[SiH-]	50.0 ± 0.5	42.0 ± 0.4
CC/C(O)=[SiH]\O	62.2 ± 0.4	32.8 ± 0.4
C/C=C(/O)[SiH2]O	67.8 ± 0.4	6.7 ± 0.4
O=C1CC[SiH]1O.[H][H]	80.0 ± 0.5	30.4 ± 0.4

Reactions of Sc1ccncn1
S=c1ccnc[nH]1	28.9 ± 0.5	-1.8 ± 0.5
Sc1cc[nH+][c-]n1	91.3 ± 0.5	47.1 ± 0.5
SC1=N[C]N=CC1	102.6 ± 0.5	76.2 ± 0.5
SC1=C=CN=CN1	124.5 ± 0.5	56.9 ± 0.5

Reactions of FCc1ccncn1
F/C=C1\C=CNC=N1	92.7 ± 0.6	19.2 ± 0.6
FCC1=N[C]N=CC1	102.4 ± 0.6	77.6 ± 0.6

Reactions of N#CCc1nccc(N)n1
N#CCc1nccc(=N)[nH]1	49.9 ± 0.7	13.3 ± 0.7
N#C/C=C1/N=C(N)C=CN1	61.8 ± 0.7	9.6 ± 0.7
N#C/C=C1/N=CC=C(N)N1	65.2 ± 0.7	16.1 ± 0.7
N#CCC1=NC(=N)CC=N1	81.4 ± 0.7	30.8 ± 0.7

Reactions of CC(=O)c1ccncn1
CC(=O)[n+]1[c-]ccnc1	68.8 ± 0.6	42.8 ± 0.6
C=C(O)c1ccncn1	70.7 ± 0.7	10.2 ± 0.6
C=C([O-])C1=[N+]=CN=CC1	88.4 ± 2.1	68.5 ± 2.1
C=C=O.c1cncnc1	88.9 ± 0.6	31.2 ± 0.6
C/C([O-])=C1/C=CN=C=[NH+]1	94.3 ± 0.7	52.7 ± 0.7
Cc1ccncn1.[C-]#[O+]	111.5 ± 2.1	4.8 ± 0.6

Reactions of NC(=O)c1ccnc(N)n1
N=C(O)c1ccnc(N)n1	48.7 ± 0.7	12.9 ± 0.7
N=c1nc(C(N)=O)cc[nH]1	52.0 ± 0.7	16.7 ± 0.7
N=c1nccc(C(N)=O)[nH]1	59.0 ± 0.7	20.4 ± 0.7
N=C=O.Nc1ncccn1	102.5 ± 0.7	21.3 ± 0.7

Reactions of C#Cc1nccc(C(F)(F)F)n1
FC(F)(F)C1=NC2=C=CC1C=N2	82.6 ± 0.9	72.2 ± 0.9

Reactions of C/C=C(\CC)NC
CC.CC=C=NC	107.0 ± 0.5	27.4 ± 0.5